Addition, calculated (electronic energies, gas phase; relative to separate molecules; closed-shell steps only; from a machine-learned potential)

(reaction energy; eV)
C#CCO.CC(=O)O | CC(=O)O/C=C/CO | -1.25 ± 0.01
CCO.O=C(O)CO | CCOC(O)(O)CO | -0.12 ± 0.01
C=C(C)CO.C=CO | C/C(=C\O)CC(C)O | -1.24 ± 0.01
Br.OCc1ccc(Cl)cc1 | OC[C@@H]1C=CC(Cl)=C[C@H]1Br | 0.53 ± 0.03
C=CO.OCCO | CC(O)OCCO | -0.95 ± 0.01
C=CC(=C)OC.COCO | C=CC(C)(OC)OCOC | -0.55 ± 0.02
FC1CN1S.O=c1[nH]cc(O)o1 | O=C1N[C@@H](SN2C[C@@H]2F)[C@H](O)O1 | -1.05 ± 0.04
C=CO.O=CCO | O=C(CO)CCO | -1.24 ± 0.01
C1=CCC=C1.OCCCO | OCCCOC1C=CCC1 | -0.48 ± 0.02
CS(=O)(=O)CO.O=CO | C=S(=O)(CO)OC(O)O | 2.05 ± 0.03
C=CC=C.OCC1CO1 | C/C=C\C[C@@H]1O[C@@H]1CO | -1.03 ± 0.02
C#CCO.C=C/C=C/OC | C#CCOC(C=C)COC | -0.30 ± 0.02
C=COC.Nc1ccc(CO)cc1 | C=COCC1C=C(N)CC=C1CO | 0.30 ± 0.04
CCO.NC(=O)CO | NC(O)(CO)CCO | 0.01 ± 0.02
CC(=O)O.OCC(F)F | CC(O)(O)C(F)(F)CO | -0.02 ± 0.03